Substituent effects on [R]C1=CC1 with formonitrile oxide ([3+2] cycloaddition), computed (electronic energies, gas phase; relative to separate molecules; lowest routes found; ±0.03 eV)

R = trifluoromethyl: C#[N+][O-].FC(F)(F)C1=CC1 → FC(F)(F)[C@]12C=NO[C@H]1C2

| R | barrier (eV) | reaction energy (eV) |
|---|---|---|
| difluoromethyl | 0.31 | -3.13 |
| tert-butyl | 0.49 | -2.97 |
| methylsulfinyl | 0.21 | -3.12 |
| chloro | 0.47 | -3.03 |
| 2-furyl | 0.48 | -2.89 |
| isopropenyl | 0.44 | -2.87 |
| mercapto | 0.48 | -2.91 |
| trifluoromethyl | 0.29 | -3.15 |